Calculated reaction energies (electronic energies, gas phase; reactants and products apart; closed-shell steps only; ±0.03 eV)

CCC#C[PH:1][OH:2].CN1N=C[C:3]2=[C:4]1C2F>>CCC#C[PH:1](=[O:2])[C:4]12C(F)[CH:3]1C=NN2C
broken O2-H5; formed P1-C4, H5-C3
ΔE -2.63 eV

* * *

CC(C)N([OH:1])[CH:2](C)[Cl:3]>>CC(C)/[N+]([O-:1])=[CH:2]/C.[ClH:3]
broken O1-H4, C2-Cl3; formed Cl3-H4
ΔE 0.74 eV

CC(C)[N:1](C(C)Cl)[OH:2]>>CC(C)[NH+:1](C(C)Cl)[O-:2]
broken O2-H3; formed N1-H3
ΔE 0.81 eV

CC(C)[N:1]([OH:2])[CH:3](C)Cl>>CC(C)/[N:1]=[C:3](/C)Cl.[OH2:2]
broken N1-O2, C3-H4; formed O2-H4
ΔE -1.19 eV

* * *

C1NC[N:4]=N[CH2:3]1.N=C(CF)[CH:2]=[CH2:1]>>N=C(CF)[CH:2]([CH3:1])[N:4]1CNC[CH:3]=N1
broken C3-H5; formed C1-H5, C2-N4
ΔE -1.25 eV

* * *

C1O[C:2]2([NH2:1])N(CN[O:3]2)S1>>C1O[C:2](=[NH:1])N(CN[OH:3])S1
broken N1-H4, C2-O3; formed O3-H4
ΔE 0.28 eV

C1O[C:2]2([NH2:1])ONC[N:3]2S1>>C1O[C:2](=[NH:1])ONC[NH:3]S1
broken N1-H4, C2-N3; formed N3-H4
ΔE 0.31 eV

C1OC2([NH2:1])O[NH:4][CH2:3][N:2]2S1>>C1OC(O[N:4]=[CH2:3])([NH3+:1])[N-:2]S1
broken N2-C3, N4-H5; formed N1-H5
ΔE 1.78 eV

NC12OC[S:1][N:2]1[CH2:3]NO2>>NC1(OC[SH:1])ON[CH:3]=[N:2]1
broken S1-N2, C3-H4; formed S1-H4
ΔE -0.26 eV